Calculated reaction energies (gas phase, no zero-point energy; products apart; closed-shell steps only)

reactant: C/C=[C:1](\C#[N:2])[O:3][CH2:4]NC
product: CC=[C:1]=C=[NH:2].CN[CH:4]=[O:3]
bonds: broken C1-O3, C4-H5; formed N2-H5
reaction energy: 112 ± 3 kJ/mol

* * *

reactant: C[C@:1]12[Si@@H](O)C[C@H:4]1[CH2:3][O:2]2
product: C[C:1]([SiH](O)C[CH:4]=[CH2:3])=[O:2]
bonds: broken C1-C4, O2-C3
reaction energy: -85 ± 2 kJ/mol

reactant: C[C@]12[C@H](C[O:1]1)[CH2:2][Si@@H:3]2[OH:4]
product: C[C@]12[C@@H]([CH3:2])C[O+:1]1[Si@H:3]2[O-:4]
bonds: broken C2-Si3, O4-H5; formed O1-Si3, C2-H5
reaction energy: 47 ± 2 kJ/mol

reactant: C[C@@:1]12OC[C@@H]1C[Si@@H:2]2[OH:3]
product: C[C@H:1]1OC[C@@H]1C[SiH:2]=[O:3]
bonds: broken C1-Si2, O3-H4; formed C1-H4
reaction energy: 62 ± 2 kJ/mol

* * *

reactant: O=[C:4]1[BH-:5]([NH+:3]2CC[C:2]2(Cl)[SH:1])[CH:6]([OH:7])[O:8]1
product: Cl[C:2](CC[NH:3][BH:5][CH:6]=[O:8])=[S:1].[O+]#[C-:4].[OH2:7]
bonds: broken S1-H9, C2-N3, C4-B5, C4-O8, C6-O7; formed H9-O7
reaction energy: -15 ± 4 kJ/mol

reactant: O=C1OC(O)[BH-:4]1[NH+:3]1CC[C:2]1(Cl)[SH:1]
product: O=C1OC(O)[B:4]1[NH:3]CC[C:2](Cl)=[S:1].[H:5][H:6]
bonds: broken S1-H5, C2-N3, B4-H6; formed H5-H6
reaction energy: 12 ± 4 kJ/mol

reactant: O=[C:2]1OC(O)[BH-:3]1[NH+:1]1CCC1(S)Cl
product: O=[CH:2]O[C@H](O)[BH:3][N:1]1CC[C@]1(S)Cl
bonds: broken N1-H4, C2-B3; formed H4-C2
reaction energy: -71 ± 4 kJ/mol

reactant: O=C1OC(O)[BH-]1[NH+]1C[CH2:3][C:2]1(Cl)[SH:1]
product: O=C1OC(O)[BH-]1[NH+](C[CH3:3])[C:2](Cl)=[S:1]
bonds: broken S1-H4, C2-C3; formed C3-H4
reaction energy: -11 ± 4 kJ/mol

* * *

reactant: CCC(=C=N)[CH:1](C)[CH2:2][F:3]
product: CCC(=C=N)[C:1](C)=[CH2:2].[FH:3]
bonds: broken C1-H4, C2-F3; formed F3-H4
reaction energy: 29 ± 3 kJ/mol

reactant: CC(CF)[C:3](=C=[NH:4])[CH2:2][CH3:1]
product: CC(CF)[C:3]#C[NH2:4].[CH2:1]=[CH2:2]
bonds: broken C1-H5, C2-C3; formed N4-H5
reaction energy: 157 ± 3 kJ/mol

reactant: CC(CF)[C:2](C[CH3:1])=[C:3]=N
product: CC(CF)[C:2]1([CH:3]=N)C[CH2:1]1
bonds: broken C1-H4; formed C1-C2, C3-H4
reaction energy: -7 ± 3 kJ/mol

reactant: CC[C:1](=C=[NH:2])C(C)CF
product: CC[C@H:1](C#[N:2])[C@@H](C)CF
bonds: broken N2-H3; formed C1-H3
reaction energy: -112 ± 3 kJ/mol

reactant: CCC(=C=[NH:1])[CH:2](CF)[CH3:3]
product: CC/C(C#[N:1])=[CH:2]/CF.[CH4:3]
bonds: broken N1-H4, C2-C3; formed C3-H4
reaction energy: -27 ± 3 kJ/mol

* * *

reactant: C(C(=[CH2:1])[OH:2])[N:3]=[O:4]
product: C1C(=[O:2])[CH2:1][N:3]1[OH:4]
bonds: broken O2-H5; formed C1-N3, O4-H5
reaction energy: -26 ± 2 kJ/mol

reactant: C=[C:1]([OH:2])[CH2:3]N=[O:4]
product: C=[C:1]=[O:2].N(=[CH2:3])[OH:4]
bonds: broken C1-C3, O2-H5; formed O4-H5
reaction energy: 8 ± 2 kJ/mol

reactant: C=C(O)[CH2:1]N=[O:2]
product: C=C(O)/[CH:1]=N/[OH:2]
bonds: broken C1-H3; formed O2-H3
reaction energy: -90 ± 2 kJ/mol

* * *

reactant: O=C1OCO/C(=C(\F)[S:2][CH3:1])[CH2:3]1
product: O=C1OCOC(C(F)=[S:2])=[CH:3]1.[CH4:1]
bonds: broken C1-S2, C3-H4; formed C1-H4
reaction energy: 24 ± 3 kJ/mol

reactant: CS/C(F)=C1/OCOC(=[O:2])[CH2:1]1
product: CS/C(F)=C1/OCOC([OH:2])=[CH:1]1
bonds: broken C1-H3; formed O2-H3
reaction energy: 52 ± 3 kJ/mol

reactant: CS/C(F)=C1\C[C:1](=O)[O:2][CH2:3]O1
product: CS/C(F)=C(\C[CH:1]=O)O[CH:3]=[O:2]
bonds: broken C1-O2, C3-H4; formed C1-H4
reaction energy: 33 ± 3 kJ/mol

reactant: CS/C(F)=C1/OC[O:3][C:2](=O)[CH2:1]1
product: CS/C(F)=C(/OC[OH:3])[CH:1]=[C:2]=O
bonds: broken C1-H4, C2-O3; formed O3-H4
reaction energy: 111 ± 3 kJ/mol

reactant: O=C1C/C(=[C:3](/F)[S:2][CH3:1])OCO1
product: O=C1C/C(=[CH:3]\F)OCO1.[CH2:1]=[S:2]
bonds: broken C1-H4, S2-C3; formed C3-H4
reaction energy: 123 ± 3 kJ/mol

reactant: CS/C(F)=[C:1]1\CC(=O)O[CH2:2][O:3]1
product: CS/C(F)=[CH:1]\CC(=O)O[CH:2]=[O:3]
bonds: broken C1-O3, C2-H4; formed C1-H4
reaction energy: -31 ± 3 kJ/mol